Calculated reactions, lowest barriers found (gas phase, no zero-point energy; relative to separate molecules; products apart, ions in contact; closed-shell steps only; machine-learned potential)

reaction, barrier, reaction energy (eV)
CN(C)SCO.FC1=CBNO1>>CN(C)SCOC1(F)CBNO1,2.22 ± 0.04,-0.73 ± 0.04
CN(C)SCO.FC1=CBNO1>>CSN(C)C.OB1C=C(F)ON1,2.34 ± 0.05,-1.69 ± 0.04
C=[O+]Cc1ccc(Cl)cc1>>C=O.[CH2+]c1ccc(Cl)cc1,0.28 ± 0.03,+0.25 ± 0.03
C=[O+]Cc1ccc(Cl)cc1>>ClC1=CC2COCC2=C[CH+]1,0.75 ± 0.03,+0.33 ± 0.03
C=[O+]Cc1ccc(Cl)cc1>>Cl[C+]1C=CC2(C=C1)COC2,1.10 ± 0.03,+0.91 ± 0.03
C=C(C)O[Si](C)(CC)C(=N)O>>C=C(C)O[Si](C)(CC)C(N)=O,1.45 ± 0.03,-0.48 ± 0.03
C=C(C)O[Si](C)(CC)C(=N)O>>CC/[Si](C)=C(/O)NCC(C)=O,3.42 ± 0.04,+2.79 ± 0.03
C=C(C)O[Si](C)(CC)C(=N)O>>C=C(C)O[Si](C)(CC)/N=C/O,3.70 ± 0.09,-0.75 ± 0.03
C=C(C)O[Si](C)(CC)C(=N)O>>CC[Si@]1(C)O[C@H](C)CN=C1O,4.05 ± 0.03,-0.50 ± 0.03